Calculated reaction energies (electronic energies, gas phase; products apart; closed-shell steps only; ±0.6 kcal/mol)

# CNC1=CCOC1
  C=C/C(C[O-])=[NH+]/C   ΔE = 46.4 kcal/mol  (ring opening)
  C/N=C1/CCOC1   ΔE = -2.5 kcal/mol  ([1,3] hydrogen shift)

# CC(NO)C(=O)CN
  CC=N.NCC(=O)O   ΔE = -34.5 kcal/mol
  C[C@@H]1NO[C@@]1(O)CN   ΔE = 8.7 kcal/mol
  CC([NH2+][O-])C(=O)CN   ΔE = 19.2 kcal/mol  ([1,2] hydrogen shift)
  C/C=C(/O)CN.N=O   ΔE = 39.0 kcal/mol
  CC(=N)C(=O)CN.O   ΔE = -28.5 kcal/mol  (loss of water)
  C/C(NO)=C(\O)CN   ΔE = 8.5 kcal/mol  ([1,3] hydrogen shift)
  CNC(O)C(=O)CN   ΔE = -30.7 kcal/mol

# CC1[BH2-][SH+]C(=O)C1(C)S
  C[C@@H]1BSC(=O)[C@@]1(C)S.[H][H]   ΔE = -7.6 kcal/mol  (loss of hydrogen)
  C[C@@H](BS)[C@@](C)(S)C=O   ΔE = -15.4 kcal/mol
  C[C@@H]1[BH2-][S+]=C(O)[C@@]1(C)S   ΔE = -2.8 kcal/mol  ([1,3] hydrogen shift)
  CC[BH2-][SH+]C(=O)C(C)=S   ΔE = 23.0 kcal/mol
  C[C@@H](BS)[C@@](C)(S)[C]O   ΔE = 35.6 kcal/mol

# C/N=C\C(=O)C(C)(C)OC
  C=N/C=C(\O)C(C)(C)OC   ΔE = -1.1 kcal/mol  ([1,5] hydrogen shift)
  CNC1COC(C)(C)C1=O   ΔE = -21.0 kcal/mol
  C/N=C\C=O.C=C(C)OC   ΔE = 24.8 kcal/mol
  CN=C=C(O)C(C)(C)OC   ΔE = 16.6 kcal/mol  ([1,3] hydrogen shift)